Computed reactions, easiest found (gas phase, no zero-point energy; relative to separate molecules; products apart, ions in contact; closed-shell steps only; machine-learned potential, ±3 kJ/mol)

product, barrier, reaction energy (kJ/mol)

# C/C=C(\C(=O)Cl)C(C)Cl
C=C/C(=C(\O)Cl)C(C)Cl	158	70  ([1,5] hydrogen shift)

# C[C@@H]1C2=C(OF)[C@@H]21
C/C=C1C=C\1OF	173	-75  (ring opening)

# CBOCCC.O=NC(O)F
CCCOB(C)OC(F)N=O.[H][H]	126	-95

# C=C(COC=S)SC
C=C(CSC=O)SC	128	-46  ([3,3] sigmatropic shift)
C=C(C)SC.O=C=S	184	-106
CSC1=COCSC1	264	-36

# BCN(N)C(C)S
BC[NH+](N)C(C)[S-]	129	74  ([1,3] hydrogen shift)
[BH2-]=CN([NH3+])C(C)S	209	116  ([1,3] hydrogen shift)
BCNN.C=CS	314	110

# CN(C)C(C)(BP)CO
CC1(CO)[BH-](P)[N+]1(C)C	31	-50  (ring closure (ring of 3))
C[N+](C)=C(CO)C[BH2-]P	120	36

# CC(=N)C(O)(S)CCS
C[C@@]1(N)SCC[C@]1(O)S	161	-45
CC(=N)C(=S)CCS.O	197	51  (loss of water)
CC(=N)C(=O)CCS.S	199	39  (loss of hydrogen sulfide)
CC(=N)/C(O)=C/CS.S	251	56  (loss of hydrogen sulfide)
CC(=N)/C(S)=C/CS.O	306	46  (loss of water)
C=CC(O)(S)C(C)=N.S	324	95  (loss of hydrogen sulfide)
C=S.CC(=N)C(C)(O)S	361	118

# CN(S)CCCl.COC(O)(O)Cl
C[N+](C)(S)CCCl.O=C(O)O.[Cl-]	284	-84  (loss of chloride)